Calculated reaction energies (electronic energies, gas phase; relative to separate molecules; ±0.5 kcal/mol)

reaction, reaction energy (kcal/mol)
CS/C=C\CCl.F>>CSC(F)CCCl,-14.0
CS/C=C\CCl.F>>CSCC(F)CCl,-13.4